Loss of propene, calculated (gas phase, electronic energies; products apart; closed-shell steps only; from a machine-learned potential)

(barrier, reaction energy; kcal/mol)
CC#CNC(C)C | C=CC.CC=C=N | 50.7 ± 0.5 | 10.2 ± 0.5
CCC[N+](C)(C)[O-] | C=CC.CN(C)O | 29.6 ± 0.5 | 6.5 ± 0.5
CC#CNC(C)C | C=CC.CC#CN | 76.9 ± 0.5 | 20.9 ± 0.5
C/C=C(/Br)C(C)C(C)C | C/C=C(\Br)CC.C=CC | 59.7 ± 0.6 | 23.5 ± 0.6
C=CCC(C=O)(CC)NN=C | C=CC.C=N/N=C(\C=O)CC | 94.8 ± 0.8 | 15.1 ± 0.8
C=C(O)C(=S)C(=O)C(C)C | C=C(O)C(S)=C=O.C=CC | 57.2 ± 0.7 | 34.5 ± 0.7
CCCSC(=C=O)C(C)(C)Cl | C=CC.CC(C)(Cl)C(=S)C=O | 52.9 ± 0.8 | 28.0 ± 0.8
C=C(C#N)C(C)C | C=CC.C=CC#N | 109.0 ± 0.5 | 28.1 ± 0.5
C/C(=C\N)C(O)C(C)C | C/C(=C\O)CN.C=CC | 64.9 ± 0.6 | 27.9 ± 0.6
CC(=O)SC(C)(Cl)OC(C)C | C=CC.CC(=O)SC(C)(O)Cl | 61.6 ± 0.8 | 15.6 ± 0.8
C=C(C#N)C(C)C | C=C=C=N.C=CC | 81.7 ± 0.5 | 67.8 ± 0.5
C/C=C/[C@H](C)C[C@H](C)O | C=CC.C=CCC(C)O | 114.9 ± 0.4 | 22.7 ± 0.4